Computed reactions and their energies (electronic energies, gas phase; relative to separate molecules; products apart, ions in contact; closed-shell steps only)

reaction, reaction energy (kJ/mol)
C=C(C)C/N=C/C(=C)CC>>C=C(C)C/N=C/C1(C)CC1  +31 ± 3
C=C(C)C/N=C/C(=C)CC>>C.C#CC/N=C/C(=C)CC  +170 ± 3
C=C1OC(C)(SC)O1>>C=C=O.CSC(C)=O  -35 ± 2
C=C1OC(C)(SC)O1>>CSCC1=[O+][C-](C)O1  +166 ± 2
C=C/C(P)=C\O>>C/C=C(/P)C=O  -25 ± 2
C=C/C(P)=C\O>>O=CC1(P)CC1  0 ± 2
C=C/C(P)=C\O>>C=CC(P)C=O  -8 ± 2
C#CS.CC(C=N)ON>>C[C@@H](ON)[C@@H](N)C=C=S  -153 ± 3
C#CS.CC(C=N)ON>>C=C(S)NOC(C)C=N  -160 ± 3
C=CC1=CN1F.CC(O)/C=C/N>>C=CC1=CN1.CC(=O)/C=C/N.F  -130 ± 4
C=CC1=CN1F.CC(O)/C=C/N>>CC(=O)/C=C/N.CCC1=CN1F  -87 ± 4
C=CC1=CN1F.CC(O)/C=C/N>>CC(/C=C/N)OCCC1=CN1F  -55 ± 4
CC[C@@H]1[C@@H](C)CN[C@@H]1N>>CC[C@@H](C=N)[C@@H](C)CN  +48 ± 3
CC[C@@H]1[C@@H](C)CN[C@@H]1N>>CCCC(C)CNC=N  +11 ± 3
CC[C@@H]1[C@@H](C)CN[C@@H]1N>>CCCC(C)C/N=C\N  +15 ± 3
CC[C@@H]1[C@@H](C)CN[C@@H]1N>>CCCC(C)C/N=C/N  +9 ± 3
CC[C@@H]1[C@@H](C)CN[C@@H]1N>>C=CCNC(N)CCC  +79 ± 3
CC[C@@H]1[C@@H](C)CN[C@@H]1N>>C=NC(N)C(CC)CC  +68 ± 3
CC#CC(=C=S)CCl>>C=C(C#CC)C(=S)Cl  -24 ± 2
CC#CC(=C=S)CCl>>C=C=C1C(S)=C1CCl  +149 ± 2
CC#CC(=C=S)CCl>>CC#C/C(C=S)=C\Cl  -21 ± 2
CC#CC(=C=S)CCl>>C=C1C(=S)/C1=C(\C)Cl  +47 ± 2
CC#CC(=C=S)CCl>>C/C=C1\C(=S)\C1=C\Cl  +56 ± 2
CC#CC(=C=S)CCl>>CC1=C/C(=C/Cl)C1=S  -51 ± 2
PCOC1CCSC1>>C=P.OC1CCSC1  +58 ± 2
FCC#CN=S.SC1C=NC1>>FCC(=C=N[S-])[N+]1=CC(S)C1  -177 ± 9
FCC#CN=S.SC1C=NC1>>FCC#C/N=[SH]/SC1C=NC1  -45 ± 9
FCC#CN=S.SC1C=NC1>>FC=C=C=N[S-].SC1C=[NH+]C1  +25 ± 9
C=C1N2NC12C>>C=C=NC(C)=N  -238 ± 2
C=C1N2NC12C>>C=C1N=[NH+][C-]1C  -18 ± 2
C=C1N2NC12C>>C=C=C(C)N=N  -105 ± 2
C=C1N2NC12C>>C=C1NN=C1C  -141 ± 2
C#CSC(F)=S>>FC(=S)C=C=S  -96 ± 2
C#CSC(F)=S>>FC=C=[S+][C-]=S  +151 ± 2
C#CSC(F)=S>>F[C@@]12S[C][C@@H]1S2  +232 ± 2
C#CSC(F)=S>>C#CF.S=C=S  +35 ± 2
C=NC(=C=O)CNN>>C=NC1(C=O)CN1N  +24 ± 2
C=NC(=C=O)CNN>>C#N.NNCC#CO  +130 ± 2
C=NC(=C=O)CNN>>C=NC(=C=O)C=N.N  -64 ± 2